Calculated reactions, lowest barriers found (gas phase, no zero-point energy; products apart; machine-learned potential)

{"reactant": "C=CO/C(CS)=C(/C)Cl", "reactions_kj_mol": [{"product": "C/C(Cl)=C1\\CSC(C)O1", "barrier": 191, "reaction_energy": -91, "error": 3}, {"product": "C=COC(=C)C(=C)Cl.S", "barrier": 231, "reaction_energy": 76, "error": 3, "type": "loss of hydrogen sulfide"}, {"product": "C/C(Cl)=C1\\CSCCO1", "barrier": 252, "reaction_energy": -75, "error": 9}, {"product": "C#C.CC(Cl)C(=O)CS", "barrier": 266, "reaction_energy": 82, "error": 3, "type": "loss of acetylene"}, {"product": "C=C=C(CS)OC=C.Cl", "barrier": 323, "reaction_energy": 132, "error": 3, "type": "loss of hydrogen chloride"}]}